Lowest calculated barriers found (electronic energies, gas phase; reactants and products apart; closed-shell steps only; from a machine-learned potential)

From CN1CC[C@H]2C[C@H]21

| product | barrier (eV) | reaction energy (eV) |
|---|---|---|
| C=C1CCN(C)C1 | 2.71 ± 0.03 | -0.29 ± 0.02 |
| CC1=CCCN1C | 2.91 ± 0.09 | -0.60 ± 0.02 |
| CC1=CN(C)CC1 | 2.93 ± 0.09 | -0.53 ± 0.02 |
| C[NH+]1CCC2[CH-]C21 | 2.98 ± 0.02 | 2.81 ± 0.02 |
| CC1C=CCN1C | 3.35 ± 0.02 | -0.34 ± 0.02 |
| CN1CC=CCC1 | 4.52 ± 0.02 | -0.45 ± 0.02 |

From C=C([O-])CCC

| product | barrier (eV) | reaction energy (eV) |
|---|---|---|
| [CH2-]CCC(C)=O | 1.98 ± 0.01 | 1.71 ± 0.01 |
| C=C(O)[CH-]CC | 2.18 ± 0.01 | 1.33 ± 0.01 |
| [CH-]=C(O)CCC | 2.70 ± 0.01 | 1.79 ± 0.01 |

From N#C/C=C(/[O-])CF

| product | barrier (eV) | reaction energy (eV) |
|---|---|---|
| N#C[CH-]/C(O)=C\F | 2.33 ± 0.02 | 1.13 ± 0.02 |
| N#C/[C-]=C(/O)CF | 2.46 ± 0.02 | 1.53 ± 0.02 |
| N=C=C/C([O-])=C\F | 3.40 ± 0.02 | 2.09 ± 0.02 |
| N#C/C=[C-]/OCF | 3.75 ± 0.02 | 1.88 ± 0.02 |
| C#C/N=C(/[O-])CF | 4.08 ± 0.03 | 1.52 ± 0.02 |
| N=C=C=C([O-])CF | 4.57 ± 0.03 | 1.62 ± 0.02 |

From CN(C)OC(=O)CO

| product | barrier (eV) | reaction energy (eV) |
|---|---|---|
| C=NC.O=C(O)CO | 1.75 ± 0.02 | -0.88 ± 0.02 |
| CN(C)OC(O)C=O | 2.60 ± 0.02 | 0.65 ± 0.02 |

From C/C([O-])=C\C1CC1

| product | barrier (eV) | reaction energy (eV) |
|---|---|---|
| C=CC/C=C(\C)[O-] | 1.85 ± 0.02 | -0.24 ± 0.01 |
| C=C/C=C\C(C)[O-] | 1.94 ± 0.02 | 0.41 ± 0.01 |
| [CH2-]/C(O)=C\C1CC1 | 2.10 ± 0.01 | 1.14 ± 0.01 |
| C=C([O-])/C=C/CC | 2.25 ± 0.01 | -0.54 ± 0.01 |
| C/C(O)=[C-]\C1CC1 | 2.53 ± 0.01 | 1.55 ± 0.01 |
| C/C(O)=C\C1[CH-]C1 | 3.42 ± 0.01 | 2.10 ± 0.01 |

From N/C=C(/Cl)Br

| product | barrier (eV) | reaction energy (eV) |
|---|---|---|
| N=CC(Cl)Br | 2.75 ± 0.02 | 0.00 ± 0.02 |

From CN1C(N)N1C.CO/C(Cl)=C/N

| product | barrier (eV) | reaction energy (eV) |
|---|---|---|
| CO[C@H](Cl)[C@@H](N)NC1N(C)N1C | 2.20 ± 0.04 | -0.89 ± 0.04 |

From CC1C=CC=COC1

| product | barrier (eV) | reaction energy (eV) |
|---|---|---|
| CC1=CC=CCOC1 | 1.73 ± 0.02 | 0.24 ± 0.01 |
| C[C@H]1C[C@H]1/C=C\C=O | 2.64 ± 0.02 | 0.48 ± 0.02 |
| C=C(C)/C=C\C=C/O | 2.75 ± 0.02 | 0.36 ± 0.01 |
| CC1C=CC=CCO1 | 3.01 ± 0.01 | 0.23 ± 0.01 |

From C=CC/C(C)=C(/C)OC

| product | barrier (eV) | reaction energy (eV) |
|---|---|---|
| C=C(OC)[C@]1(C)C[C@@H]1C | 2.33 ± 0.02 | 0.01 ± 0.02 |
| CO[C@]1(C)C[C@@H]2C[C@@]21C | 2.84 ± 0.09 | 0.30 ± 0.02 |
| CO/C(C)=C(/C)C1CC1 | 2.92 ± 0.09 | 0.29 ± 0.02 |
| C#C.C=C(C)C(C)OC | 3.18 ± 0.02 | 1.66 ± 0.02 |
| C=CCC(C)(C)C(C)=O | 3.27 ± 0.02 | -1.06 ± 0.02 |
| C=C=C(C)CC=C.CO | 3.36 ± 0.02 | 1.29 ± 0.02 |

From C#COC(=N)CN

| product | barrier (eV) | reaction energy (eV) |
|---|---|---|
| C=C=O.N#CCN | 0.94 ± 0.02 | -1.08 ± 0.02 |

From C=C(C)N(CF)C(=O)Cl

| product | barrier (eV) | reaction energy (eV) |
|---|---|---|
| C/C(CC(=O)Cl)=N\CF | 2.34 ± 0.03 | 0.10 ± 0.03 |
| C=NC(=C)C.O=C(F)Cl | 2.46 ± 0.03 | 1.12 ± 0.03 |
| C=C=C.O/C(Cl)=N/CF | 3.12 ± 0.03 | 2.15 ± 0.03 |
| C#CC.O=C(Cl)NCF | 3.93 ± 0.03 | 1.27 ± 0.03 |
| C=C1COC(Cl)N1CF | 4.24 ± 0.09 | 0.60 ± 0.03 |

From CC/N=C(/N)C(C)=O

| product | barrier (eV) | reaction energy (eV) |
|---|---|---|
| C/C=N/C(N)=C(/C)O | 1.78 ± 0.02 | 0.29 ± 0.02 |
| C/C=N\C(N)=C(\C)O | 1.86 ± 0.02 | 0.55 ± 0.02 |
| CCNC(=N)C(C)=O | 2.01 ± 0.02 | -0.33 ± 0.02 |
| CCN1C(=N)C1(C)O | 2.28 ± 0.02 | 1.40 ± 0.02 |
| CC/N=C1/NC1(C)O | 2.33 ± 0.02 | 1.45 ± 0.02 |
| C=C(O)/C(N)=N\CC | 2.96 ± 0.02 | 0.38 ± 0.02 |
| C/C=[NH+]/C(N)=C(/C)[O-] | 3.03 ± 0.02 | 0.79 ± 0.02 |
| CC1(O)CCN=C1N | 3.17 ± 0.02 | -0.54 ± 0.02 |
| CC=O.CCN=C=N | 4.05 ± 0.03 | 0.98 ± 0.02 |